Loss of methanol, calculated (electronic energies, gas phase; products apart; closed-shell steps only; ±0.6 kcal/mol)

(barrier, reaction energy; kcal/mol)
- COC(S)CCl → CO.S=CCCl: 40.0, 19.2
- CO[C@@H](C)[C@](C)(F)Cl → C=CC(C)(F)Cl.CO: 71.7, 19.3
- C=C1NC1(N)OC → C=C1NC1=N.CO: 64.1, 23.9
- COC(C)(O)N(C)C(C)C → CO.CO/C(C)=N\C(C)C: 100.4, 15.0
- C[Si](C)(C)C(O)CCO → C=C(O)[Si](C)(C)C.CO: 87.0, 19.9
- COC(S)CCl → CO.S/C=C\Cl: 73.3, 17.3
- COC(O)(Cl)CSC(C)C → CC(C)SCC(=O)Cl.CO: 45.6, 11.0
- C=CSC(=O)N(C)OC → C=CSC(=O)N=C.CO: 67.1, -9.3
- COC(C)(CCO)/C(S)=C\N → C/C(CCO)=C(\S)C=N.CO: 34.6, 14.7
- COC1NCC(C)=C1C → CC1=C(C)CN=C1.CO: 46.6, 8.5
- CO[C@@](C)(S)[C@@H](O)F → C=C(S)C(O)F.CO: 74.4, 22.0
- C/N=C1\CC1(OC)OC → C=NC1=C(OC)C1.CO: 82.4, 36.2